Ring closure (ring of 4), calculated barrier and reaction energy (gas phase, electronic energies; closed-shell steps only; machine-learned potential, ±0.6 kcal/mol)

barrier, reaction energy in kcal/mol
- C=C=C=C(CCS)C(=C)C → C=C=C1CC(C)=C1CCS: 38.0, 0.2
- CP(F)#[N+]/N=C(\[O-])C(=O)F → CP(F)N1N=C(C(=O)F)O1: 43.3, 30.7
- C=C/N=C/C(C)=C/C → C=CN1C=C(C)C1C: 48.1, 20.2
- C=C=C(C)C(F)=C=NOC → C=C1C(C)=C(F)/C1=N/OC: 21.5, -27.3
- C=C1N[SiH2]COC1=O → C1OC2=C(CO2)N[SiH2]1: 64.9, 43.1
- C=CC(S)=C=C(C)N → C/C(N)=C1/CC=C1S: 36.0, -6.4